Calculated reactions (gas phase, no zero-point energy; machine-learned potential)

reaction, barrier (kcal/mol)
CC1=C(C2CN2O)CC1 >> CC1CC/C1=C/CN=O  28.4 ± 0.7
CC1=C(C2CN2O)CC1 >> C=C(C)C(=C)C1CN1O  38.0 ± 0.6
CC1=C(C2CN2O)CC1 >> CC1CC/C1=C\CN=O  43.0 ± 0.6
CC1=C(C2CN2O)CC1 >> CC1=C(/C(C)=N\O)CC1  54.5 ± 2.1
CC1=C(C2CN2O)CC1 >> C=C1CC/C1=C\CNO  60.0 ± 0.7
CC1=C(C2CN2O)CC1 >> CC1=C(C2=NC2)CC1.O  65.9 ± 0.7
CC1=C(C2CN2O)CC1 >> CC1=CC/C1=C\CNO  67.0 ± 0.6